Calculated reactions, lowest barriers found (electronic energies, gas phase; closed-shell steps only)

product, reaction energy, barrier (kcal/mol)

CC(=C=O)C(C)(NO)C(=O)F
C[C@@]1(C(=O)O)N[C@@]1(C)C(=O)F	-50.1 ± 0.8	44.8 ± 2.1
CC1=C(O)ONC1(C)C(=O)F	-8.6 ± 0.8	48.6 ± 0.8
CC(=C=O)[C@@]1(C)NO[C@@]1(O)F	15.0 ± 0.8	54.5 ± 0.8
C=C1C(=O)O[C@@H](F)[C@]1(C)NO	-11.0 ± 0.8	72.3 ± 0.8
CC(=C=O)C(C)(O)NC(=O)F	-49.2 ± 0.8	72.4 ± 0.8